Computed reactions, easiest found (electronic energies, gas phase; reactants and products apart; closed-shell steps only; machine-learned potential)

C[C@H]1[C@H]2[C@@H](PCl)[C@@]21Br
* CC1C=C[PH](Cl)=C1Br, ΔE -21.2 ± 0.6 kcal/mol   barrier 31.0 ± 0.6 kcal/mol
* C/C=C/C(Br)=C\PCl, ΔE -35.7 ± 0.6 kcal/mol   barrier 35.5 ± 0.6 kcal/mol
* C/C=C(Br)\C=C\PCl, ΔE -34.2 ± 0.6 kcal/mol   barrier 40.1 ± 0.6 kcal/mol

---

C=CC(=S)C(O)F
* OC(F)C1=CCS1, ΔE +5.2 ± 0.5 kcal/mol   barrier 32.6 ± 0.5 kcal/mol  (ring closure (ring of 4))
* C=CC(=S)C=O.F, ΔE +10.9 ± 0.5 kcal/mol   barrier 47.7 ± 0.5 kcal/mol  (loss of hydrogen fluoride)
* CC=C=S.O=CF, ΔE +12.2 ± 0.5 kcal/mol   barrier 53.0 ± 0.5 kcal/mol
* C=C=C(S)C(O)F, ΔE +15.5 ± 0.5 kcal/mol   barrier 66.9 ± 0.6 kcal/mol  ([1,3] hydrogen shift)
* C=C/C(S)=C(/O)F, ΔE +0.4 ± 0.5 kcal/mol   barrier 68.9 ± 0.5 kcal/mol  ([1,3] hydrogen shift)
* C[C@H]1O[C@H](F)C1=S, ΔE +12.4 ± 0.5 kcal/mol   barrier 74.9 ± 0.5 kcal/mol

---

C=C1SN(C)C(Cl)(N=O)C1=O
* C=NSC(=C)C(=O)/C(Cl)=N\O, ΔE -4.7 ± 0.8 kcal/mol   barrier 48.8 ± 2.1 kcal/mol
* C=NC(Cl)(N=O)C(=O)C(C)=S, ΔE +3.5 ± 0.8 kcal/mol   barrier 52.7 ± 0.8 kcal/mol
* CN1CC(=S)C(=O)C1(Cl)N=O, ΔE -7.2 ± 0.8 kcal/mol   barrier 66.7 ± 0.8 kcal/mol  ([1,3] shift of a group)
* C=C1SN=C(N=O)C1=O.CCl, ΔE +7.1 ± 2.1 kcal/mol   barrier 75.0 ± 2.2 kcal/mol  (loss of chloromethane)

---

C=C1CC[C@]2(C)O[C@H](S1)C2=S
* CC12CCC(=S)CSC1=CO2, ΔE +5.8 ± 0.8 kcal/mol   barrier 26.1 ± 0.8 kcal/mol  ([3,3] sigmatropic shift)
* C=C1CCC(=C)C(=S)C(O)S1, ΔE -3.8 ± 0.8 kcal/mol   barrier 59.7 ± 0.8 kcal/mol
* C[C@]12CC[C@]34CS[C@H]1[C@@]3(O2)S4, ΔE +2.0 ± 0.8 kcal/mol   barrier 61.1 ± 0.8 kcal/mol
* C=C1CC[C@]2(C)OC(=[S+]1)[C@@H]2[S-], ΔE +48.1 ± 2.2 kcal/mol   barrier 62.2 ± 0.8 kcal/mol  ([1,2] hydrogen shift)
* C=C1CCC2(C)OC(=C2S)S1, ΔE +22.6 ± 0.8 kcal/mol   barrier 76.3 ± 0.8 kcal/mol  ([1,3] hydrogen shift)

---

CCCN1C/C(=C\N)OCO1
* CC/C=N\C/C(=C\N)OCO, ΔE -22.2 ± 0.8 kcal/mol   barrier 61.0 ± 0.8 kcal/mol
* CCC/N=C/C(=C\N)OCO, ΔE -30.8 ± 0.8 kcal/mol   barrier 68.7 ± 2.1 kcal/mol

---

C=CC(=O)C(S)NC
* C=CC(=O)C([S-])[NH2+]C, ΔE +11.2 ± 0.6 kcal/mol   barrier 31.3 ± 0.6 kcal/mol  ([1,3] hydrogen shift)
* C=C[C@]1(O)S[C@H]1NC, ΔE +6.1 ± 0.6 kcal/mol   barrier 34.8 ± 0.6 kcal/mol
* C=C[C@]1(S)O[C@H]1NC, ΔE +21.6 ± 0.6 kcal/mol   barrier 42.3 ± 0.6 kcal/mol
* CC=C=O.CNC=S, ΔE +8.8 ± 0.6 kcal/mol   barrier 49.8 ± 0.6 kcal/mol
* C/N=C/S.CC=C=O, ΔE +20.5 ± 0.6 kcal/mol   barrier 60.9 ± 0.6 kcal/mol
* C/N=C\S.CC=C=O, ΔE +20.4 ± 0.6 kcal/mol   barrier 61.7 ± 0.6 kcal/mol
* C=C=C(O)C(S)NC, ΔE +26.1 ± 0.6 kcal/mol   barrier 72.8 ± 0.6 kcal/mol  ([1,3] hydrogen shift)
* C=CC=O.CNC=S, ΔE +8.2 ± 0.6 kcal/mol   barrier 74.8 ± 0.6 kcal/mol

---

CC(=O)N1OCCCC1F
* CC(=O)N1C=CCCO1.F, ΔE +14.7 ± 0.7 kcal/mol   barrier 51.2 ± 0.7 kcal/mol  (loss of hydrogen fluoride)
* C/C(O)=N\C(F)CCC=O, ΔE -22.2 ± 0.7 kcal/mol   barrier 72.8 ± 0.7 kcal/mol
* C=C(O)N1OCCCC1F, ΔE +22.5 ± 0.7 kcal/mol   barrier 73.3 ± 0.7 kcal/mol  ([1,3] hydrogen shift)
* C/C(O)=N/OCC/C=C/F, ΔE +23.2 ± 0.7 kcal/mol   barrier 77.2 ± 0.7 kcal/mol

---

Cc1nc(F)no1.NC(=O)CO
* CC1=NC(F)(OC(=N)CO)NO1, ΔE +17.7 ± 0.8 kcal/mol   barrier 33.0 ± 0.8 kcal/mol  (addition)
* CC1(OC(=N)CO)NC(F)=NO1, ΔE +20.4 ± 0.8 kcal/mol   barrier 44.3 ± 0.8 kcal/mol  (addition)
* C=C1ON=C(F)N1C(N)(O)CO, ΔE +34.8 ± 0.8 kcal/mol   barrier 46.4 ± 0.9 kcal/mol  (addition)
* CC1=NC(F)(OCC(N)=O)NO1, ΔE -2.4 ± 0.8 kcal/mol   barrier 49.5 ± 0.8 kcal/mol  (addition)

---

CC/C=C1/CCCCC1=O
* C/C=C/C1=C(O)CCCC1, ΔE +5.1 ± 0.4 kcal/mol   barrier 32.0 ± 0.4 kcal/mol  ([1,5] hydrogen shift)
* C/C=C/[C@]12CCCC[C@H]1O2, ΔE +21.5 ± 0.4 kcal/mol   barrier 75.1 ± 0.4 kcal/mol
* C=CCC/C(C=O)=C/CC, ΔE +24.4 ± 0.4 kcal/mol   barrier 84.5 ± 0.4 kcal/mol
* C/C=C\C(=C=O)CCCC, ΔE +24.5 ± 0.4 kcal/mol   barrier 95.2 ± 0.4 kcal/mol

---

CCN(C)C(C)(N)F
* CCN(C)C(C)=N.F, ΔE +7.8 ± 0.6 kcal/mol   barrier 22.4 ± 0.6 kcal/mol  (loss of hydrogen fluoride)
* C=C(N)N(C)CC.F, ΔE +17.5 ± 0.6 kcal/mol   barrier 27.0 ± 0.6 kcal/mol  (loss of hydrogen fluoride)
* C=C.CNC(C)(N)F, ΔE +20.5 ± 0.6 kcal/mol   barrier 72.0 ± 0.6 kcal/mol  (loss of ethylene)

---

C=C=C(CO)PC
* C=O.CC#CPC, ΔE +15.1 ± 0.5 kcal/mol   barrier 41.7 ± 0.5 kcal/mol  (loss of formaldehyde)
* C=C/C(CO)=P/C, ΔE -12.2 ± 0.5 kcal/mol   barrier 44.9 ± 0.5 kcal/mol  ([1,3] hydrogen shift)
* CC1=C(CO)P1C, ΔE -2.5 ± 0.5 kcal/mol   barrier 60.5 ± 2.1 kcal/mol
* C=C(O)C(=C)PC, ΔE -17.2 ± 0.5 kcal/mol   barrier 60.8 ± 0.5 kcal/mol  ([1,3] shift of a group)
* C=C=CPC.C=O, ΔE +19.9 ± 0.5 kcal/mol   barrier 85.1 ± 0.5 kcal/mol  (loss of formaldehyde)

---

CCN(O)C(C)(O)N(C)C
* CCN([O-])C(C)=[N+](C)C.O, ΔE +13.2 ± 0.7 kcal/mol   barrier 28.1 ± 0.7 kcal/mol  (loss of water)
* C.CCN(O)C(=O)N(C)C, ΔE -8.8 ± 0.7 kcal/mol   barrier 73.0 ± 0.7 kcal/mol  (loss of methane)
* CC(O)N(C)C.CCN=O, ΔE +27.1 ± 0.7 kcal/mol   barrier 105.5 ± 0.7 kcal/mol